Isomers, calculated energies in eV (gas phase, no zero-point energy; best shapes found; ±0.03 eV)

| isomer | energy |
|---|---|
| C=C(C)N(C)SSC(C)=O | 0.00 |
| C=C(CC(C)=O)N(C)SS | 0.18 |
| CC1C=C(N(C)SS)CO1 | 0.51 |
| C=C(/C=C(\C)O)N(C)SS | 0.64 |
| CC(=O)C/C(C)=[N+](\C)S[S-] | 0.67 |
| C=C(CC(C)=O)[NH+](C)S[S-] | 0.91 |

---

| isomer | energy |
|---|---|
| CC1SC/C(=N/N)C1=O | 0.00 |
| CC1SC=C(NN)C1=O | 0.18 |
| CC1=C(O)/C(=N\N)CS1 | 0.26 |
| CC1SCC(N=N)=C1O | 0.44 |
| C=C(N=N)C(=O)C(C)S | 1.29 |